Easiest reactions found, calculated (gas phase, electronic energies; products apart; closed-shell steps only)

Reactant: CC/C(Cl)=C(/O)C#N
Product: C/C=C(\Cl)C(O)=C=N
Barrier: 68 ± 1 kcal/mol
Reaction energy: 31 ± 1 kcal/mol

Reactant: CC/C(Cl)=C(/O)C#N
Product: CCC(Cl)C(=O)C#N
Barrier: 76 ± 1 kcal/mol
Reaction energy: -1 ± 1 kcal/mol

Reactant: CC/C(Cl)=C(/O)C#N
Product: CCC(=C=O)C#N.Cl
Barrier: 77 ± 1 kcal/mol
Reaction energy: 11 ± 1 kcal/mol

Reactant: CC/C(Cl)=C(/O)C#N
Product: CC/C(Cl)=C(/[O-])C#[NH+]
Barrier: 83 ± 1 kcal/mol
Reaction energy: 49 ± 1 kcal/mol

Reactant: CC/C(Cl)=C(/O)C#N
Product: N=C=C(O)C1(Cl)CC1
Barrier: 88 ± 2 kcal/mol
Reaction energy: 41 ± 1 kcal/mol

Reactant: CC/C(Cl)=C(/O)C#N
Product: N=C1CCC(Cl)=C1O
Barrier: 94 ± 1 kcal/mol
Reaction energy: -7 ± 1 kcal/mol